Lowest calculated barriers found (electronic energies, gas phase; reactants and products apart; ±0.5 kcal/mol)

NC(Br)O[SiH3].O=[C-]C12C[S+]1O2
1. NC(Br)O[SiH2]O/C=C1\CSO1; barrier 15 kcal/mol; ΔE -63 kcal/mol
2. C=C=O.NC(Br)O[SiH2]S.[C-]#[O+]; barrier 22 kcal/mol; ΔE -76 kcal/mol  (loss of carbon monoxide)

C=CC(=C)C=N
1. N=CC1=CCC1; barrier 45 kcal/mol; ΔE 8 kcal/mol  (ring closure (ring of 4))
2. C=CC1=CNC1; barrier 47 kcal/mol; ΔE 18 kcal/mol  (ring closure (ring of 4))
3. C=C1C=NCC1; barrier 88 kcal/mol; ΔE -14 kcal/mol

N=C1CN=C(Cl)O1
1. N#CC/N=C(\O)Cl; barrier 46 kcal/mol; ΔE 6 kcal/mol
2. N=C=C/N=C(\O)Cl; barrier 58 kcal/mol; ΔE 29 kcal/mol
3. N=C/C=N\C(=O)Cl; barrier 65 kcal/mol; ΔE 8 kcal/mol

CC/C(=C/O)C(C)(O)O
1. CC/C(=C/O)C(C)=O.O; barrier 49 kcal/mol; ΔE -1 kcal/mol  (loss of water)
2. C.CC/C(=C/O)C(=O)O; barrier 80 kcal/mol; ΔE -11 kcal/mol  (loss of methane)

C#C/C=C1\N=C(C)OC1CC
1. C#C[C@H]1/C(=N/C(C)=O)[C@H]1CC; barrier 52 kcal/mol; ΔE 32 kcal/mol  ([1,5] shift of a group)
2. C#CCc1coc(C)n1.C=C; barrier 58 kcal/mol; ΔE 22 kcal/mol  (loss of ethylene)

CC1=[O+]CC=[BH-]1.NC#COCO
1. CC1=[O+]CC2[BH-]1C2([C]N)OCO; barrier 13 kcal/mol; ΔE -25 kcal/mol  ([2+1] cycloaddition)